Computed reactions, easiest found (gas phase, no zero-point energy; products apart; closed-shell steps only; from a machine-learned potential)

Start: CCC(O)/C=N\CO

| product | reaction energy (kcal/mol) | barrier (kcal/mol) | kind |
|---|---|---|---|
| C=O.CCC(O)C=N | 12 ± 1 | 46 ± 1 | loss of formaldehyde |
| CC.O=C/C=N\CO | 17 ± 1 | 93 ± 1 | loss of ethane |
| C=NCO.CCC=O | 15 ± 1 | 93 ± 1 |  |

* * *

Start: C=C(C(N)=O)/C(C)=C(\C)O

| product | reaction energy (kcal/mol) | barrier (kcal/mol) | kind |
|---|---|---|---|
| C=C(O)/C(C)=C(\C)C(N)=O | 3 ± 1 | 40 ± 1 | [1,5] hydrogen shift |
| C=C(C(=N)O)/C(C)=C(\C)O | 12 ± 1 | 48 ± 1 | [1,3] hydrogen shift |
| C/C(O)=C(/C)C1(C)OC1=N | 33 ± 1 | 62 ± 1 |  |
| C=C(C(N)=O)C(C)C(C)=O | -10 ± 1 | 64 ± 1 | [1,3] hydrogen shift |
| CC(=O)/C(C)=C(\C)C(N)=O | -7 ± 1 | 74 ± 2 | [1,5] hydrogen shift |
| C=C=C(C)C(=C)O.NC=O | 39 ± 1 | 79 ± 1 |  |

* * *

Start: CC(=O)C(C=[N+](C)C)CN

| product | reaction energy (kcal/mol) | barrier (kcal/mol) | kind |
|---|---|---|---|
| C/C(O)=C/C(N)C=[N+](C)C | 6 ± 1 | 74 ± 1 |  |
| CC(=O)CC/[NH+]=C/N(C)C | -19 ± 1 | 107 ± 1 |  |